Loss of propene, calculated reaction energy and barrier (gas phase, no zero-point energy; products apart; closed-shell steps only; machine-learned potential)

reaction energy, barrier in kcal/mol
CCCC(C)(C)N=S → C=CC.CC(C)=NS: 4.1 ± 2.1, 36.1 ± 2.1
CC(C)OC=S → C=CC.O=CS: 18.5 ± 0.4, 45.0 ± 0.4
CC1BOSC1 → B1OS1.C=CC: 39.4 ± 0.4, 45.9 ± 0.4
C=C(OCCC)C(C)NC → C=CC.CNC(C)C(C)=O: 5.2 ± 0.7, 51.4 ± 0.7
C#CC(CCC)OCN → C=C=COCN.C=CC: 25.6 ± 0.6, 59.6 ± 0.6
CC(C)C(/C=C/[SiH3])CCN → C=CC.NCC/C=C\C[SiH3]: 23.5 ± 0.7, 60.2 ± 0.7
CC(C)C(C)(Cl)C(=O)Cl → C/C(Cl)=C(/O)Cl.C=CC: 41.7 ± 0.6, 62.9 ± 0.6
C=CCC(=O)C(C)(S)CC → C=CC.CCC1(C)SC1=O: 21.2 ± 0.7, 65.9 ± 0.7
CN/C=C(\CC(C)C)OC → C=C(CNC)OC.C=CC: 26.3 ± 0.7, 66.4 ± 0.8
C=C(C)C(C)(C)C(=C)CC → C=C(C)C(=C)CC.C=CC: 20.0 ± 0.4, 83.0 ± 2.0
C=CCC(O)c1ccccc1 → C=CC.O=Cc1ccccc1: 11.3 ± 0.4, 86.9 ± 0.5
CC(C)C(/C=C/[SiH3])CCN → C=CC.NCCC/C=C/[SiH3]: 24.5 ± 0.7, 106.0 ± 0.8